Calculated reaction path (electronic energies, gas phase; from a machine-learned potential, ±0.6 kcal/mol)

CC/C(C)=C(\C)C(=N)Cl → CC/C(C)=C(\C)C#N.Cl (loss of hydrogen chloride)

21
reactant, positions in Å
C 0.43 0.33 2.44
C 1.03 0.79 1.11
C 0.07 0.57 -0.03
C -0.84 1.73 -0.30
C 0.02 -0.59 -0.71
C 0.88 -1.79 -0.42
C -0.92 -0.77 -1.83
N -0.99 -0.02 -2.84
Cl -1.99 -2.18 -1.65
H 0.26 -0.75 2.42
H 1.10 0.55 3.27
H -0.52 0.82 2.63
H 1.98 0.29 0.93
H 1.25 1.86 1.17
H -1.21 2.13 0.65
H -0.28 2.53 -0.79
H -1.68 1.49 -0.93
H 1.57 -1.61 0.40
H 0.27 -2.65 -0.16
H 1.46 -2.07 -1.30
H -1.72 -0.32 -3.49

21
transition state, 30.8 kcal/mol above the reactant
C 0.32 0.24 2.37
C 1.05 0.85 1.16
C 0.21 0.71 -0.07
C -0.71 1.85 -0.36
C 0.24 -0.42 -0.82
C 1.04 -1.67 -0.56
C -0.64 -0.50 -1.91
N -1.23 -0.50 -2.93
Cl -2.57 -2.16 -1.11
H 0.14 -0.82 2.22
H 0.92 0.37 3.27
H -0.64 0.72 2.53
H 2.02 0.36 1.03
H 1.24 1.90 1.34
H -1.28 2.08 0.54
H -0.12 2.74 -0.59
H -1.40 1.66 -1.17
H 1.70 -1.55 0.29
H 0.34 -2.49 -0.36
H 1.64 -1.94 -1.43
H -2.12 -1.08 -2.85

21
product, -6.8 kcal/mol relative to the reactant
C 1.01 0.77 2.44
C 1.34 1.06 0.98
C 0.21 0.63 0.07
C -0.85 1.66 -0.15
C 0.16 -0.60 -0.48
C 1.17 -1.70 -0.31
C -0.95 -0.93 -1.33
N -1.83 -1.25 -2.01
Cl -4.27 -2.15 -3.99
H 0.90 -0.31 2.61
H 1.79 1.14 3.10
H 0.07 1.24 2.74
H 2.27 0.56 0.70
H 1.50 2.13 0.85
H -1.18 2.07 0.80
H -0.44 2.50 -0.72
H -1.71 1.27 -0.68
H 1.88 -1.47 0.48
H 0.68 -2.63 -0.07
H 1.73 -1.85 -1.24
H -3.31 -1.80 -3.20

Bond lengths, start to saddle to product (Å; atoms in order): C7–Cl9 1.78, 2.67, 4.43; N8–H21 1.02, 1.06, 1.98; Cl9–H21 2.63, 2.09, 1.29